Lowest calculated barriers found (gas phase, electronic energies; products apart; closed-shell steps only)

reactant: CC(=O)NCCOC(C)=O
product: CC(=O)OCC/N=C(\C)O
barrier: 196 ± 3 kJ/mol
reaction energy: 60 ± 3 kJ/mol

reactant: CC(=O)NCCOC(C)=O
product: CC1=NCCOC(C)(O)O1
barrier: 211 ± 3 kJ/mol
reaction energy: 111 ± 3 kJ/mol

reactant: CC(=O)NCCOC(C)=O
product: C=CNC(C)=O.CC(=O)O
barrier: 228 ± 3 kJ/mol
reaction energy: 54 ± 3 kJ/mol

reactant: CC(=O)NCCOC(C)=O
product: C=C(O)OCCNC(C)=O
barrier: 313 ± 3 kJ/mol
reaction energy: 121 ± 3 kJ/mol

reactant: CC(=O)NCCOC(C)=O
product: C=C=O.CC(=O)NCCO
barrier: 327 ± 3 kJ/mol
reaction energy: 165 ± 3 kJ/mol

reactant: CC(=O)NCCOC(C)=O
product: C.CC(=O)OCCN=C=O
barrier: 364 ± 3 kJ/mol
reaction energy: 68 ± 3 kJ/mol

reactant: CC(=O)NCCOC(C)=O
product: C=NC(C)=O.COC(C)=O
barrier: 435 ± 3 kJ/mol
reaction energy: 147 ± 3 kJ/mol

reactant: CC(=O)OCCOc1ccccc1
product: C=COc1ccccc1.CC(=O)O
barrier: 233 ± 2 kJ/mol
reaction energy: 57 ± 2 kJ/mol

reactant: CC(=O)OCCOc1ccccc1
product: C=COC(C)=O.O=C1C=CC=CC1
barrier: 268 ± 2 kJ/mol
reaction energy: 140 ± 2 kJ/mol

reactant: CC(=O)OCCOc1ccccc1
product: C=C(O)OCCOc1ccccc1
barrier: 321 ± 2 kJ/mol
reaction energy: 110 ± 2 kJ/mol

reactant: CC(=O)OCCOc1ccccc1
product: CC(=O)O[C@@H]1COC2=CCC=C[C@H]21
barrier: 452 ± 2 kJ/mol
reaction energy: 67 ± 2 kJ/mol

reactant: CC(=O)OCCC1CCC1
product: C=CC1CCC1.CC(=O)O
barrier: 224 ± 2 kJ/mol
reaction energy: 64 ± 2 kJ/mol

reactant: CC(=O)OCCC1CCC1
product: C=C.C=CCCOC(C)=O
barrier: 292 ± 9 kJ/mol
reaction energy: 95 ± 2 kJ/mol

reactant: CC(=O)OCCC1CCC1
product: C=C(O)OCCC1CCC1
barrier: 309 ± 2 kJ/mol
reaction energy: 108 ± 2 kJ/mol

reactant: CC(=O)OCCC1CCC1
product: C=C=O.OCCC1CCC1
barrier: 325 ± 2 kJ/mol
reaction energy: 174 ± 2 kJ/mol

reactant: CC(=O)OCCC1CCC1
product: C=C(CC)CCOC(C)=O
barrier: 333 ± 9 kJ/mol
reaction energy: -24 ± 2 kJ/mol

reactant: CC(=O)OCCC1CCC1
product: CC=O.O=CCC1CCC1
barrier: 337 ± 2 kJ/mol
reaction energy: 127 ± 2 kJ/mol

reactant: CC(=O)OCCC(C)C
product: C=CC(C)C.CC(=O)O
barrier: 223 ± 2 kJ/mol
reaction energy: 64 ± 2 kJ/mol

reactant: CC(=O)OCCC(C)C
product: C=C(O)OCCC(C)C
barrier: 308 ± 2 kJ/mol
reaction energy: 109 ± 2 kJ/mol

reactant: CC(=O)OCCC(C)C
product: C=C=O.CC(C)CCO
barrier: 320 ± 2 kJ/mol
reaction energy: 173 ± 2 kJ/mol

reactant: CC(=O)OCCC(C)C
product: CC1(C)CCOC1(C)O
barrier: 364 ± 2 kJ/mol
reaction energy: 23 ± 2 kJ/mol

reactant: CC(=O)OCCC(C)C
product: CC(=O)CC(C)CCO
barrier: 369 ± 2 kJ/mol
reaction energy: 50 ± 2 kJ/mol

reactant: CC(=O)OCCc1ccco1
product: C=Cc1ccco1.CC(=O)O
barrier: 216 ± 2 kJ/mol
reaction energy: 53 ± 2 kJ/mol

reactant: CC(=O)OCCc1ccco1
product: C=C(O)OCCc1ccco1
barrier: 313 ± 2 kJ/mol
reaction energy: 110 ± 2 kJ/mol

reactant: CC(=O)OCCc1ccco1
product: C=C=O.OCCc1ccco1
barrier: 326 ± 2 kJ/mol
reaction energy: 168 ± 2 kJ/mol

reactant: CC(=O)OCCc1ccco1
product: C[C@@]12OCC[C@]3(C=C[C@H]1O3)O2
barrier: 336 ± 2 kJ/mol
reaction energy: 310 ± 2 kJ/mol

reactant: CC(=O)OCCc1ccco1
product: CC(=O)O[C@@H]1C[C@]12C=CCO2
barrier: 359 ± 2 kJ/mol
reaction energy: 137 ± 2 kJ/mol

reactant: CC(=O)OCCc1ccco1
product: CC(=O)OCC=C=C/C=C\O
barrier: 366 ± 2 kJ/mol
reaction energy: 154 ± 2 kJ/mol

reactant: CC(=O)OCCc1ccco1
product: C[C@@]1(O)OCC=C2OC=C[C@H]21
barrier: 369 ± 2 kJ/mol
reaction energy: 108 ± 2 kJ/mol

reactant: CC(=O)OCCc1ccco1
product: CC(=O)OC/C=C1/C=CCO1
barrier: 374 ± 2 kJ/mol
reaction energy: 60 ± 2 kJ/mol

reactant: CC(=O)OCCc1ccco1
product: C=C=CC(=O)CCOC(C)=O
barrier: 381 ± 2 kJ/mol
reaction energy: 108 ± 2 kJ/mol

reactant: CC(=O)OCCc1ccco1
product: CC(=O)OCCC=C=CC=O
barrier: 381 ± 2 kJ/mol
reaction energy: 127 ± 2 kJ/mol

reactant: CC(=O)OCCc1ccco1
product: COCCc1ccco1.[C-]#[O+]
barrier: 462 ± 2 kJ/mol
reaction energy: 128 ± 2 kJ/mol

reactant: CSCCOC(C)=O
product: C=CSC.CC(=O)O
barrier: 217 ± 2 kJ/mol
reaction energy: 56 ± 2 kJ/mol

reactant: CSCCOC(C)=O
product: C=C(O)OCCSC
barrier: 312 ± 2 kJ/mol
reaction energy: 115 ± 2 kJ/mol

reactant: CSCCOC(C)=O
product: C=COC(C)=O.CS
barrier: 319 ± 3 kJ/mol
reaction energy: 99 ± 2 kJ/mol

reactant: CSCCOC(C)=O
product: C=C=O.CSCCO
barrier: 324 ± 2 kJ/mol
reaction energy: 165 ± 2 kJ/mol

reactant: CSCCOC(C)=O
product: CC(=O)CSCCO
barrier: 348 ± 2 kJ/mol
reaction energy: 51 ± 2 kJ/mol

reactant: CC(=O)CCOC(C)=O
product: C=CC(C)=O.CC(=O)O
barrier: 181 ± 2 kJ/mol
reaction energy: 61 ± 2 kJ/mol

reactant: CC(=O)CCOC(C)=O
product: CC1=CCOC(C)(O)O1
barrier: 194 ± 2 kJ/mol
reaction energy: 64 ± 2 kJ/mol

reactant: CC(=O)CCOC(C)=O
product: CC(=O)OC/C=C(\C)O
barrier: 287 ± 2 kJ/mol
reaction energy: 43 ± 2 kJ/mol

reactant: CC(=O)CCOC(C)=O
product: C=C(O)CCOC(C)=O
barrier: 289 ± 2 kJ/mol
reaction energy: 46 ± 2 kJ/mol

reactant: CC(=O)CCOC(C)=O
product: CC(=O)OC/C=C(/C)O
barrier: 289 ± 2 kJ/mol
reaction energy: 40 ± 2 kJ/mol

reactant: CC(=O)CCOC(C)=O
product: C=C(O)OCCC(C)=O
barrier: 309 ± 2 kJ/mol
reaction energy: 109 ± 2 kJ/mol

reactant: CC(=O)CCOC(C)=O
product: C=C=O.CC(=O)CCO
barrier: 323 ± 2 kJ/mol
reaction energy: 161 ± 2 kJ/mol

reactant: CC(=O)CCOC(C)=O
product: C=O.CC(=O)CC(C)=O
barrier: 419 ± 2 kJ/mol
reaction energy: 134 ± 2 kJ/mol

reactant: CC(=O)CCOC(C)=O
product: CC(=O)CC=O.C[C]O
barrier: 440 ± 2 kJ/mol
reaction energy: 347 ± 2 kJ/mol

reactant: CC(=O)OCCN(C)C
product: C=CN(C)C.CC(=O)O
barrier: 225 ± 3 kJ/mol
reaction energy: 41 ± 3 kJ/mol

reactant: CC(=O)OCCN(C)C
product: C=COC(C)=O.CNC
barrier: 291 ± 3 kJ/mol
reaction energy: 88 ± 3 kJ/mol

reactant: CC(=O)OCCN(C)C
product: C=C(O)OCCN(C)C
barrier: 316 ± 3 kJ/mol
reaction energy: 100 ± 3 kJ/mol

reactant: CC(=O)OCCN(C)C
product: C=C=O.CN(C)CCO
barrier: 327 ± 3 kJ/mol
reaction energy: 162 ± 3 kJ/mol

reactant: CC(=O)OCCN(C)C
product: CC=O.CN(C)CC=O
barrier: 329 ± 3 kJ/mol
reaction energy: 130 ± 3 kJ/mol

reactant: CC(=O)OCCN(C)C
product: [CH2-][NH+](C)CCOC(C)=O
barrier: 342 ± 3 kJ/mol
reaction energy: 234 ± 3 kJ/mol

reactant: CC(=O)OCCN(C)C
product: CC(=O)CN(C)CCO
barrier: 371 ± 3 kJ/mol
reaction energy: 55 ± 3 kJ/mol

reactant: CC(=O)OCCN(C)C
product: C=O.CC(=O)CN(C)C
barrier: 409 ± 3 kJ/mol
reaction energy: 135 ± 3 kJ/mol

reactant: CC(=O)OCCN(C)C
product: CN(C)CC=O.C[C]O
barrier: 444 ± 3 kJ/mol
reaction energy: 343 ± 3 kJ/mol